Isomers by computed energy, kcal/mol (electronic energies, gas phase; best shapes found; ±0.6 kcal/mol)

CC/C(C)=C(/C#N)C=O  0.0
C/C=C(C)/C(C#N)=C\O  5.6
C[C@@H]1[C@H](C)[C@@]1(C#N)C=O  6.2
C=C[C-](C)/C(C#N)=C\[OH2+]  86.4

---

C[C@H]1[C@@H](Cl)CN[C@]1(C)O  0.0
C[C@H]1[C@@H](Cl)CN[C@@]1(C)O  0.3
CC(=O)[C@@H](C)[C@@H](Cl)CN  2.8
CC(=O)[C@H](Cl)[C@H](C)CN  4.1
C/C(O)=C(/C)C(Cl)CN  14.2
C=C(O)[C@@H](C)[C@@H](Cl)CN  14.9
CC(=O)C(C)[C-](Cl)C[NH3+]  63.1

---

CCSSC(C)=O  0.0
CC1(O)CCSS1  1.6
CC(=O)CCSS  5.8
C/C(O)=C/CSS  14.6
C=C(O)CCSS  17.2

---

CC(O)P(C)C=O  0.0
CC=P(C)(O)C=O  6.8
C[C@@H]1O[C@H](O)P1C  7.3

---

C[Si](C)(C)c1cn[nH]n1  0.0
C[Si](C)(C)c1cnn[nH]1  2.2
C[Si](C)(C)C1C=NN=N1  23.1

---

CCCCC(=O)CC#N  0.0
CCCC/C(O)=C/C#N  2.1
C[C@@H]1CCC(=O)[C@H]2N[C@@H]12  12.5
CCCCC(=O)C=C=N  19.2
CCC/C=C(\O)C=C=N  32.8
CCCC1O/C1=C/C=N  45.3